Calculated relative energies of isomers, eV (electronic energies, gas phase; best shapes found; from a machine-learned potential, ±0.03 eV)

| isomer | energy |
|---|---|
| N=C[C]OC#CC(=O)C1CO1 | 0.00 |
| O=C(C#COC1=CN1)C1CO1 | 0.10 |
| O/C(C#COC1=CN1)=C1\CO1 | 1.00 |

---

| isomer | energy |
|---|---|
| CCCOC(=S)CNC(C)=O | 0.00 |
| C=C1NCC(S)(OCCC)O1 | 1.33 |
| CCCO/C([S-])=C/[NH+]=C(/C)O | 1.34 |

---

| isomer | energy |
|---|---|
| O=C(O)CC(=S)OCF | 0.00 |
| OC1(O)CC(=S)OC1F | 0.21 |
| O=C(O)/C=C(\S)OCF | 0.23 |

---

| isomer | energy |
|---|---|
| N=NCC(CN)N=N | 0.00 |
| N=CC(CNN)N=N | 0.21 |
| N=NCC1CNNN1 | 0.41 |
| N=NC/C(CN)=[NH+]\[NH-] | 0.66 |